Easiest reactions found, calculated (gas phase, no zero-point energy; reactants and products apart)

reaction, barrier, reaction energy (kcal/mol)
C=C=C(C)OC(O)[SiH3]>>C=CC(C)=O.O=C[SiH3],28.5 ± 0.6,-9.9 ± 0.6
C=C=C(C)OC(O)[SiH3]>>CC#CC.O=C(O)[SiH3],39.7 ± 0.6,-14.7 ± 0.6
C=C=C(C)OC(O)[SiH3]>>C=C[C@]1(C)O[C@@H](O)[SiH2]1,44.7 ± 2.1,-15.7 ± 0.6
C=C=C(C)OC(O)[SiH3]>>C=C=C(C)O.O=C[SiH3],49.3 ± 0.6,15.7 ± 0.6
C=C=C(C)OC(O)[SiH3]>>CC1=C(C)OC([SiH3])O1,57.9 ± 0.6,-24.9 ± 0.6
C=C1OC(F)=NC2C(C)=C12>>C=C=C=C(C)/C=N\C(=O)F,22.8 ± 0.8,-22.2 ± 0.7
C=C1OC(F)=NC2C(C)=C12>>C=C=C=C(C)/C=N/C(=O)F,30.3 ± 0.7,-25.0 ± 0.7
C=C1OC(F)=NC2C(C)=C12>>C=C1C2=C(C)OC(F)=NC12,41.5 ± 0.7,3.8 ± 0.7
C=C1OC(F)=NC2C(C)=C12>>C=C=C1[C@H]2N(C(=O)F)[C@@]12C,43.4 ± 0.8,19.5 ± 0.7
CCC1=CC(C=N)=CC1>>CCC1=CCC(C=N)=C1,30.4 ± 0.6,-1.4 ± 0.6
CCC1=CC(C=N)=CC1>>CCC1C=CC(C=N)=C1,31.3 ± 0.6,4.0 ± 0.6
CCC1=CC(C=N)=CC1>>N=CC1=CC2(CC1)CC2,74.1 ± 0.6,11.6 ± 0.6
CCC1=CC(C=N)=CC1>>C/C=C1\C=C(C=N)CC1,77.2 ± 0.7,-0.2 ± 0.6
C=NC(=O)F.O=NC#CCF>>C=[N+](C(=O)F)C(=C=N[O-])CF,15.7 ± 0.9,-19.9 ± 0.8
C=NC(=O)F.O=NC#CCF>>CN(C(=O)F)C(=C=CF)N=O,29.7 ± 0.8,-34.3 ± 0.8
C=NC(=O)F.O=NC#CCF>>C=NC(O)(F)C(=C=CF)N=O,38.9 ± 0.8,-11.5 ± 0.8
CSC(=C=O)OCN>>CS/C(=C\[O-])OC=[NH2+],33.8 ± 0.6,17.7 ± 0.6
CSC(=C=O)OCN>>C=N.CSC(=O)C=O,37.8 ± 0.6,-4.3 ± 0.6
CSC(=C=O)OCN>>C=N.CSC(O)=C=O,47.3 ± 0.6,30.3 ± 0.6
CSC(=C=O)OCN>>CSC1OCNC1=O,55.4 ± 0.6,-35.2 ± 0.6
CSC(=C=O)OCN>>CSC#CO.NC=O,61.0 ± 0.6,17.0 ± 0.6
CCO[C@](N)(CS)[C@H](C)CF>>CC(CF)/C(N)=C/S.CCO,51.2 ± 0.8,13.9 ± 0.8
CCO[C@](N)(CS)[C@H](C)CF>>C=C.C[C@H](CF)[C@](N)(O)CS,72.7 ± 0.8,14.6 ± 0.8
CCO[C@](N)(CS)[C@H](C)CF>>CCO/C(CS)=C(/C)CF.N,74.4 ± 0.8,19.6 ± 0.8
CCO[C@](N)(CS)[C@H](C)CF>>C=S.CCO[C@@H](N)[C@H](C)CF,80.5 ± 0.8,28.3 ± 0.8
CCO[C@](N)(CS)[C@H](C)CF>>CCOC(=N)C(C)CF.CS,89.5 ± 0.8,8.4 ± 0.8
CC[SiH2][SiH3].NC(N)CC=O>>CC[SiH2][SiH2]OCCC(N)N,37.1 ± 0.7,-39.5 ± 0.7
CC[SiH2][SiH3].NC(N)CC=O>>C[C@H]([SiH2][SiH3])[C@@H](O)CC(N)N,73.5 ± 0.7,-16.6 ± 0.7
CC[SiH2][SiH3].NC(N)CC=O>>NC(N)CC(O)CC[SiH2][SiH3],76.9 ± 0.7,-17.2 ± 0.7
CC[SiH2][SiH3].NC(N)CC=O>>CC(C=O)[SiH2][SiH3].CC(N)N,85.0 ± 0.7,-1.9 ± 0.7
C#CN=C=S.N=CC(N)Cl>>C=C(N=C=S)N/C=C(/N)Cl,37.8 ± 0.7,-40.0 ± 0.7